Computed reactant, transition state and product (gas phase, no zero-point energy; ±3 kJ/mol)

CP(C)[C@H]1O[C@@H]1c1ccccc1 → CP(C)#CC(O)c1ccccc1

Reactant (Å):
C -0.47 0.75 0.80
O 0.95 0.84 0.58
C 0.28 -0.36 0.18
P -1.11 0.73 2.52
C 0.18 -0.31 3.33
C -0.49 2.39 3.01
C 0.19 -0.64 -1.27
C 0.33 0.39 -2.20
C 0.22 0.12 -3.56
C -0.04 -1.18 -4.00
C -0.16 -2.21 -3.07
C -0.04 -1.94 -1.71
H -1.05 1.36 0.12
H 0.52 -1.21 0.81
H -0.02 -1.36 3.16
H 0.13 -0.13 4.40
H 1.18 -0.06 2.97
H 0.58 2.49 2.79
H -1.04 3.16 2.47
H -0.66 2.53 4.08
H 0.54 1.39 -1.86
H 0.33 0.92 -4.28
H -0.13 -1.39 -5.05
H -0.35 -3.22 -3.40
H -0.14 -2.74 -0.99

Transition state (Å), 275 kJ/mol above it:
C -0.50 0.84 0.75
O 1.33 0.84 0.41
C 0.36 -0.20 0.12
P -1.04 0.66 2.42
C 0.21 -0.36 3.29
C -0.72 2.32 3.11
C 0.18 -0.56 -1.31
C 0.18 0.42 -2.30
C -0.00 0.07 -3.63
C -0.19 -1.27 -3.98
C -0.20 -2.24 -3.00
C 0.00 -1.89 -1.67
H 0.49 1.66 0.31
H 0.60 -1.07 0.73
H 0.10 -1.41 3.03
H 0.05 -0.26 4.37
H 1.22 -0.03 3.04
H 0.34 2.57 3.07
H -1.29 3.05 2.54
H -1.06 2.36 4.15
H 0.33 1.46 -2.03
H 0.00 0.83 -4.40
H -0.34 -1.54 -5.02
H -0.34 -3.28 -3.26
H 0.01 -2.65 -0.90

Product (Å), at 159 kJ/mol:
C 1.11 1.37 0.74
O 2.49 1.37 -1.22
C 1.75 0.54 -0.31
P -0.16 1.09 1.67
C -1.20 -0.37 2.02
C -0.56 2.32 2.94
C 0.82 -0.33 -1.12
C 0.11 0.20 -2.20
C -0.81 -0.58 -2.89
C -1.03 -1.91 -2.51
C -0.31 -2.45 -1.45
C 0.61 -1.66 -0.76
H 2.65 2.17 -0.73
H 2.46 -0.12 0.21
H -1.00 -1.13 1.27
H -2.26 -0.09 1.97
H -0.98 -0.76 3.01
H -0.22 1.97 3.92
H -0.04 3.23 2.68
H -1.63 2.50 2.97
H 0.29 1.22 -2.49
H -1.35 -0.16 -3.72
H -1.74 -2.51 -3.05
H -0.46 -3.48 -1.17
H 1.17 -2.09 0.06

Bond lengths, start to saddle to product (Å; atoms in order): C1-O2 1.44, 1.86, 2.39; C1-H13 1.09, 1.36, 2.27; O2-H13 2.12, 1.18, 0.96


C[C@H]1O[C@@H]1CC#N → CC(O)/C=C\C#N

Reactant (Å):
C 0.46 -0.44 -0.16
O 0.39 -0.08 -1.54
C -0.28 0.75 -0.58
C -0.25 -1.72 0.20
C -0.49 -1.79 1.64
N -0.66 -1.82 2.78
C 0.27 2.13 -0.40
H 1.44 -0.30 0.29
H -1.36 0.66 -0.62
H 0.35 -2.58 -0.10
H -1.20 -1.76 -0.33
H -0.11 2.56 0.53
H -0.04 2.77 -1.22
H 1.35 2.11 -0.36

Transition state (Å), 243 kJ/mol above it:
C 0.07 0.59 -0.59
O 0.49 -1.06 -0.88
C -0.39 -0.57 0.17
C 1.39 1.08 -0.26
C 1.68 1.31 1.12
N 1.91 1.45 2.25
C -1.79 -1.07 0.04
H -0.50 0.90 -1.45
H 0.05 -0.67 1.16
H 1.86 1.76 -0.96
H 1.48 -0.35 -0.59
H -2.44 -0.54 0.73
H -2.15 -0.94 -0.97
H -1.82 -2.13 0.29

Product (Å), at -44 kJ/mol:
C 0.22 0.64 -0.64
O 0.50 -1.72 -0.86
C -0.08 -0.70 -0.05
C 0.85 1.64 -0.02
C 1.33 1.53 1.32
N 1.72 1.44 2.41
C -1.57 -0.97 -0.02
H -0.11 0.79 -1.67
H 0.32 -0.75 0.97
H 1.04 2.58 -0.52
H 1.45 -1.63 -0.83
H -2.08 -0.22 0.59
H -1.97 -0.94 -1.03
H -1.76 -1.95 0.41

Changing bonds at start, saddle and product (Å; atoms numbered as listed): C1-O2 1.42, 1.73, 2.39; C4-H11 1.09, 1.47, 3.42; O2-H11 2.61, 1.25, 0.96


CC(C)(CN)C(=N)CO → CC(C)(CN)C1(N)CO1

Reactant (Å):
C 0.48 1.64 0.34
C -0.13 0.38 -0.26
C 0.28 0.26 -1.73
C -1.66 0.49 -0.16
N -2.36 -0.58 -0.86
C 0.37 -0.84 0.49
N -0.45 -1.66 1.02
C 1.87 -1.03 0.65
O 2.34 -0.40 1.84
H 1.57 1.62 0.32
H 0.15 2.51 -0.23
H 0.17 1.78 1.38
H 1.37 0.25 -1.85
H -0.10 1.12 -2.28
H -0.14 -0.63 -2.19
H -1.93 0.56 0.90
H -1.94 1.44 -0.63
H -3.33 -0.34 -0.97
H -2.31 -1.42 -0.30
H 0.05 -2.43 1.46
H 2.09 -2.10 0.66
H 2.43 -0.57 -0.16
H 1.81 -0.73 2.57

Transition state (Å), 266 kJ/mol above it:
C 0.75 1.68 0.03
C -0.02 0.40 -0.29
C 0.12 0.08 -1.79
C -1.50 0.63 0.07
N -2.39 -0.40 -0.46
C 0.54 -0.80 0.42
N -0.28 -1.71 1.05
C 1.97 -0.98 0.69
O 1.51 -0.42 1.94
H 1.81 1.58 -0.17
H 0.37 2.49 -0.59
H 0.63 1.95 1.08
H 1.17 0.01 -2.06
H -0.33 0.88 -2.37
H -0.39 -0.85 -2.05
H -1.56 0.74 1.16
H -1.79 1.58 -0.37
H -3.35 -0.10 -0.36
H -2.26 -1.24 0.09
H 0.15 -2.63 0.99
H 2.32 -2.00 0.76
H 2.68 -0.32 0.19
H 0.47 -1.22 1.99

Product (Å), at 50 kJ/mol:
C 0.81 1.71 -0.06
C 0.03 0.41 -0.23
C 0.04 -0.00 -1.71
C -1.40 0.67 0.25
N -2.40 -0.23 -0.33
C 0.68 -0.71 0.59
N -0.17 -1.82 0.87
C 2.12 -0.95 0.53
O 1.55 -0.29 1.67
H 1.87 1.59 -0.31
H 0.40 2.47 -0.73
H 0.76 2.07 0.96
H 1.07 -0.04 -2.07
H -0.51 0.72 -2.30
H -0.42 -0.98 -1.85
H -1.39 0.68 1.35
H -1.67 1.68 -0.05
H -3.31 -0.03 0.05
H -2.17 -1.19 -0.12
H 0.37 -2.57 1.28
H 2.49 -1.95 0.72
H 2.76 -0.34 -0.09
H -0.86 -1.55 1.56

Bond lengths, start to saddle to product (Å; atoms in order): O9-H23 0.96, 1.31, 2.72; C6-O9 2.42, 1.84, 1.44; N7-H23 2.89, 1.30, 1.01